Computed reactions, easiest found (electronic energies, gas phase; relative to the pair in contact; products in contact)

reactant: C#CC/C=C\C#N.C=[N+]([O-])[O-]
product: C=[N+]([O-])O.[CH-]=C=C/C=C\C#N
barrier: 13.2 ± 0.8 kcal/mol
reaction energy: +4.5 ± 0.8 kcal/mol

reactant: C#CC/C=C\C#N.C=[N+]([O-])[O-]
product: C#CC/C=[C-]\C#N.C[N+](=O)[O-]
barrier: 22.1 ± 0.8 kcal/mol
reaction energy: +17.8 ± 0.8 kcal/mol

reactant: C#CC/C=C\C#N.C=[N+]([O-])[O-]
product: N#C/C=C\CC[N+](=O)[O-].[C-]#C
barrier: 56.5 ± 0.8 kcal/mol
reaction energy: +13.9 ± 0.8 kcal/mol

reactant: C#CC/C=C\C#N.C=[N+]([O-])[O-]
product: C#CCC[N+](=O)[O-].[CH-]=CC#N
barrier: 93.5 ± 0.8 kcal/mol
reaction energy: +30.3 ± 0.8 kcal/mol

* * *

reactant: F.[C-]#CC=O
product: [O-]C=C=CF
barrier: 21.8 ± 0.3 kcal/mol
reaction energy: +7.6 ± 0.4 kcal/mol

reactant: F.[C-]#CC=O
product: C#CC=O.[F-]
barrier: 27.0 ± 0.4 kcal/mol
reaction energy: +16.1 ± 0.4 kcal/mol

reactant: F.[C-]#CC=O
product: C#CC([O-])F
barrier: 47.9 ± 0.4 kcal/mol
reaction energy: +10.9 ± 0.4 kcal/mol

reactant: F.[C-]#CC=O
product: C=C=C=O.[F-]
barrier: 64.2 ± 0.5 kcal/mol
reaction energy: +14.2 ± 0.4 kcal/mol